Lowest calculated barriers found (gas phase, no zero-point energy; relative to separate molecules; ±3 kJ/mol)

Reactions of C#N.CP(C)C1=CCC1
* CP(C)C1=CCC1C=N, barrier 145 kJ/mol   reaction energy -45 kJ/mol  (addition)
* CP(C)C1(C=N)C=CC1, barrier 160 kJ/mol   reaction energy -34 kJ/mol  (addition)
* C=NC1CC=C1P(C)C, barrier 187 kJ/mol   reaction energy -14 kJ/mol  (addition)
* C=NC1(P(C)C)C=CC1, barrier 193 kJ/mol   reaction energy -5 kJ/mol  (addition)

---

Reactions of C#N.CC1=CCC1
* C=C1CCC1C=N, barrier 142 kJ/mol   reaction energy -40 kJ/mol  (addition)
* CC1=CCC1C=N, barrier 149 kJ/mol   reaction energy -45 kJ/mol  (addition)
* CC1(C=N)C=CC1, barrier 158 kJ/mol   reaction energy -35 kJ/mol  (addition)
* C=NC1CCC1=C, barrier 183 kJ/mol   reaction energy -7 kJ/mol  (addition)
* C=NC1(C)C=CC1, barrier 188 kJ/mol   reaction energy -6 kJ/mol  (addition)
* C=NC1CC=C1C, barrier 189 kJ/mol   reaction energy -13 kJ/mol  (addition)

---

Reactions of C#N.C1=C(c2cccs2)CC1
* C1=C[C@H]2N=C[C@H]3CCC3=C2S1, barrier 122 kJ/mol   reaction energy -18 kJ/mol  ([4+2] cycloaddition)
* C1=C[C@H]2C=N[C@H]3CCC3=C2S1, barrier 139 kJ/mol   reaction energy -24 kJ/mol  ([4+2] cycloaddition)
* N=CC1CC=C1c1cccs1, barrier 141 kJ/mol   reaction energy -46 kJ/mol  (addition)
* N#CC1CC/C1=C1/CC=CS1, barrier 162 kJ/mol   reaction energy -47 kJ/mol  (addition)
* N=CC1(c2cccs2)C=CC1, barrier 170 kJ/mol   reaction energy -17 kJ/mol  (addition)
* N#CC1C=CSC1=C1CCC1, barrier 190 kJ/mol   reaction energy -31 kJ/mol  (addition)
* C1=C[C@H]2N=C[C@@H]3CCC3=C2S1, barrier 202 kJ/mol   reaction energy +168 kJ/mol  ([4+2] cycloaddition)
* C1=C[C@H]2C=N[C@@H]3CCC3=C2S1, barrier 209 kJ/mol   reaction energy +162 kJ/mol  ([4+2] cycloaddition)
* N#CC1(C2=CCC2)C=CCS1, barrier 222 kJ/mol   reaction energy -4 kJ/mol  (addition)

---

Reactions of C#N.O=C(O)CC1=CCC1
* N=CC1CC=C1CC(=O)O, barrier 150 kJ/mol   reaction energy -45 kJ/mol  (addition)
* C=NC1CC/C1=C\C(=O)O, barrier 171 kJ/mol   reaction energy -31 kJ/mol  (addition)
* N=CO/C(O)=C\C1=CCC1, barrier 179 kJ/mol   reaction energy +52 kJ/mol  (addition)